Lowest calculated barriers found (gas phase, no zero-point energy; relative to separate molecules; products apart, ions in contact; closed-shell steps only; from a machine-learned potential)

N#CC1=C(N)NCC1Cl
- N#CC1=CC[NH+]=C1N.[Cl-]: reaction energy -3.6 ± 0.6 kcal/mol, barrier 19.6 ± 0.6 kcal/mol
- N=C=C1C(=N)NCC1Cl: reaction energy 24.7 ± 0.6 kcal/mol, barrier 51.5 ± 0.6 kcal/mol
- N#CC1=C([NH-])[NH2+]CC1Cl: reaction energy 30.9 ± 0.6 kcal/mol, barrier 57.3 ± 0.6 kcal/mol
- N#C[C@H]1C(N)=NC[C@@H]1Cl: reaction energy -0.4 ± 0.6 kcal/mol, barrier 77.8 ± 0.7 kcal/mol
- C/C(Cl)=C(/C#N)C(=N)N: reaction energy 10.4 ± 0.6 kcal/mol, barrier 80.3 ± 0.6 kcal/mol

CC1CC=C1F.NC1CBCS1
- C[C@H]1C[C@H](B2CS[C@H](N)C2)[C@H]1F: reaction energy -35.6 ± 0.8 kcal/mol, barrier 3.5 ± 0.8 kcal/mol

C/C(O)=C1/CO1.C=C(C)CPC
- CP/C=C(\C)C[C@](C)(O)[C@H]1CO1: reaction energy -36.4 ± 0.8 kcal/mol, barrier 35.3 ± 0.9 kcal/mol

C/C(N)=C/O.C=C=C(O)[SiH3]
- CC(=N)C(O)C/C=C(/O)[SiH3]: reaction energy -40.9 ± 0.7 kcal/mol, barrier 25.9 ± 0.7 kcal/mol

C=CNC1=NC1.CC1(NO)NO1
- C=CN[C@]1(ON[C@@]2(C)NO2)CN1: reaction energy -18.4 ± 0.8 kcal/mol, barrier 33.4 ± 0.8 kcal/mol
- CC1(N(O)CCNC2=NC2)NO1: reaction energy -18.4 ± 0.8 kcal/mol, barrier 56.8 ± 0.9 kcal/mol
- CC1(NOCCNC2=NC2)NO1: reaction energy -14.0 ± 0.8 kcal/mol, barrier 65.3 ± 0.8 kcal/mol

C/N=C(\F)CCl
- CN=C=CCl.F: reaction energy 31.0 ± 0.4 kcal/mol, barrier 56.9 ± 0.4 kcal/mol